Computed activation energies (gas phase, electronic energies; closed-shell steps only; ±3 kJ/mol)

CNOC(=O)C(=N)NO

| product | barrier (kJ/mol) | kind |
|---|---|---|
| C=N.N=C(NO)C(=O)O | 172 |  |
| CNOC(=O)/C(N)=N\O | 223 | [1,3] hydrogen shift |
| CNOC1(O)ONC1=N | 245 |  |
| N=C(NO)C(=O)OCN | 258 |  |